[1,4] hydrogen shift: 6 computed examples (gas phase, electronic energies; closed-shell steps only; ±0.6 kcal/mol)

reaction energy, barrier in kcal/mol
CC/C(Br)=C1/CN1>>C/C=C(\Br)[C-]1C[NH2+]1  37.1  62.5
OC1=N/C(=C(/F)S)C1>>OC1=[NH+]/C(=C(/F)[S-])C1  21.0  28.0
CCCCSC#CC(C)(Cl)Br>>CCC/C=[S+]\[C-]=C\C(C)(Cl)Br  29.2  67.3
CC1(Cl)C(Cl)=CN1N>>C[C@@]1(Cl)[C@@H](Cl)C=[N+]1[NH-]  3.4  66.7
CC#CN(COC)C(=O)O>>C/C=[C-]/[N+](=C\OC)C(=O)O  40.9  70.5
CC(=O)NNC(=O)O>>C/C(O)=[NH+]/N=C(\[O-])O  13.6  19.2